Isomers by computed energy, kcal/mol (electronic energies, gas phase; best shapes found; machine-learned potential, ±0.5 kcal/mol)

| isomer | energy |
|---|---|
| C[C@H]1OSS[C@@H]1O | 0.0 |
| CCOSC(O)=S | 1.8 |
| CC(OS)C(=O)S | 3.7 |
| CC(OS)C(O)=S | 5.8 |
| C[C@H]1OS[C@@]1(O)S | 18.6 |

| isomer | energy |
|---|---|
| FC1C=CC(Cl)=C(Br)C1 | 0.0 |
| F[C@H]1C=C[C@H](Br)C(Cl)=C1 | 0.0 |
| FC1C=C(Cl)C(Br)=CC1 | 2.3 |
| F[C@H]1[C@H]2CC(Br)=C(Cl)[C@@H]12 | 15.2 |

| isomer | energy |
|---|---|
| CC(=C=CC=O)SNN | 0.0 |
| CC(=S)C#CC(O)NN | 3.6 |
| CC(=C=C=CO)SNN | 13.9 |

| isomer | energy |
|---|---|
| C1CC12COPC2 | 0.0 |
| O=C1CCC1CP | 8.0 |
| PCC1=COCC1 | 9.4 |
| CCC(=C=O)CP | 10.8 |
| C=CC(C=O)CP | 12.2 |
| O=CC1(CP)CC1 | 12.6 |
| OC1PCC12CC2 | 22.6 |